Isomers, calculated energies in kcal/mol (gas phase, no zero-point energy; best shapes found; from a machine-learned potential, ±0.7 kcal/mol)

C/C=[O+]\[BH2-]OC(=O)OC  0.0
BOC(OC)OCC=O  28.0
[BH3-]O/C(OCC=O)=[O+]\C  47.0
[BH3-][OH+]C1(OC)OC=CO1  68.1

O=C1CN[C@H](CO)C[C@H]1O  0.0
NCC(=O)C(O)C/C=C\O  10.4
CC(O)C(=O)C/N=C/CO  14.4
OC[C@@H]1C[C@H]2O[C@@]2(O)CN1  15.5
C=N[C@H](CO)C[C@@H](O)C=O  17.6
O=CCNC(/C=C/O)CO  24.1
O=CCC(CO)NC[C]O  69.8